Calculated relative energies of isomers, kcal/mol (gas phase, no zero-point energy; best shapes found; from a machine-learned potential)

N/C=C1/COC1=O  0.0
[NH2+]=C/C([O-])=C1/CO1  58.2 ± 0.5
N[C@H]1C(=O)[C@@]12CO2  67.0 ± 0.5

C=C(C=O)C(C)(O)F  0.0
C/C(F)=C(/C=O)CO  6.2 ± 0.6
CC1(F)OC/C1=C\O  21.2 ± 0.6
C[C@H](F)[C@]1(C=O)CO1  21.2 ± 0.6
C/C(F)=C1\COC1O  25.5 ± 0.6

[CH-]=C1CC(Cl)CCO1  0.0
C#CCC(Cl)CC[O-]  0.6 ± 0.6
ClC1C[C-]=COCC1  2.3 ± 0.6
C#CC[C-](Cl)CCO  13.3 ± 0.6

O=P(O)(O)CCCO  0.0
OP1(O)(O)CCCO1  11.6 ± 0.6
O=P([O-])([OH2+])CCCO  27.6 ± 0.6
OCCC=P(O)(O)O  43.8 ± 0.6
OC1CCP1(O)(O)O  46.6 ± 0.6
OCC1CP1(O)(O)O  61.7 ± 0.6

CC(N)([O-])Cc1ccc(F)cc1  0.0
CC(N)(O)[CH-]c1ccc(F)cc1  12.6 ± 0.8
CC(N)(O)Cc1[c-]cc(F)cc1  12.9 ± 0.8
[CH2-]C(N)(O)Cc1ccc(F)cc1  29.8 ± 0.8

C=C1N/C1=C(\O)CCN=S  0.0
C=C1N/C1=C1/CCN(S)O1  15.6 ± 2.1
C=C1N/C1=C(\[O-])CCN=[SH+]  21.7 ± 2.1

O/C=C(Br)/N=C/Br  0.0
[C-]#[N+][C@@H](Br)[C@H](O)Br  7.8 ± 0.5
O[C@H](Br)[C@@]1(Br)C=N1  19.8 ± 0.5
[CH]/N=C(/Br)C(O)Br  34.0 ± 0.5

N=CC1COC=N1  0.0
C1=N[C@H]2N[C@@H]1CO2  9.8 ± 0.5
N[C@H]1[C@H]2N=CO[C@@H]12  14.2 ± 0.5
[C-]#[N+]C1NCCO1  18.1 ± 0.5

C=C([O-])CC(C)(N)O  0.0
C[C@](N)([O-])C[C@H]1CO1  43.5 ± 0.6
CC1(N)C[CH-]OCO1  62.1 ± 0.6
CC(N)(O)C[C-]1CO1  66.5 ± 0.6

SSC1=CCCC1Br  0.0
BrC1CCC2(C1)SS2  0.9 ± 0.6
SSC1=CCC(Br)C1  1.4 ± 0.6
S=C1C[C@H](Br)C[C@@H]1S  4.0 ± 0.6
S=S1C2CC(Br)CC21  15.6 ± 0.6